[3+2] cycloaddition, calculated barrier and reaction energy (electronic energies, gas phase; relative to the pair in contact; from a machine-learned potential, ±0.04 eV)

(barrier, reaction energy; eV)
C=CCCC(=O)SC.[N-]=[N+]=[N-]>>C=CCCC1(SC)N=N[N-]O1  1.15  1.02
CSC(=O)CC(C)(C)C.[N-]=[N+]=[N-]>>CSC1(CC(C)(C)C)[N-]N=NO1  1.16  1.04
CSC(C)=O.[N-]=[N+]=[N-]>>CSC1(C)N=N[N-]O1  1.20  1.06
CSC(=O)CC#N.O=[N+]=O>>CSC(=O)Cc1non[o+]1  1.67  0.54
CSC(=O)Cc1ccncc1.[N-]=[N+]=[N-]>>CSC(=O)C[C@@]12C=CN=C[C@@H]1[N-]N=N2  1.77  1.24
CSC(=O)Cc1ccncc1.[N-]=[N+]=[N-]>>CSC(=O)CC1=CC=N[C@@H]2[N-]N=N[C@H]12  1.81  1.33